Isomers by computed energy, kcal/mol (gas phase, no zero-point energy; best shapes found; machine-learned potential, ±0.7 kcal/mol)

| isomer | energy |
|---|---|
| C=C=NCCC(C)(C)C=O | 0.0 |
| C#CN1CCC(C)(C)C1O | 5.2 |
| C=C=NC(O)C(C)(C)C=C | 5.8 |
| C#CNCCC(C)(C)C=O | 14.4 |
| C[C@@]12CC[C]N(CC1)[C@H]2O | 28.1 |

| isomer | energy |
|---|---|
| NC1C=CC(=O)CC1 | 0.0 |
| CCC(N)C=C=C=O | 39.8 |
| CC/C(N)=C\C#CO | 48.0 |
| NC1C=C=C(O)CC1 | 50.5 |
| O[C@@]12[C-]=C[C@@H](CC1)[NH2+]2 | 68.8 |

| isomer | energy |
|---|---|
| CO[C@@H]1B2OCCN2C[C@H]1C | 0.0 |
| CC1(C)COC1B1NCCO1 | 0.4 |
| C=C(C)C(OC)B1NCCO1 | 1.8 |
| C=C(C)C(OC)B([O-])/[NH+]=C\C | 24.8 |
| C=NB(OC)C(OC)C(=C)C | 30.9 |

| isomer | energy |
|---|---|
| CCCC(C=O)CN | 0.0 |
| NCC1CCCOC1 | 0.6 |
| C=C(CN)CCCO | 11.3 |
| C=CCC(CN)CO | 13.9 |